Lowest calculated barriers found (gas phase, no zero-point energy; reactants and products apart; from a machine-learned potential)

{"reactant": "CC(=O)CCC(=O)Cl.P", "reactions_kcal_mol": [{"product": "CC(=O)CCC(=O)[PH3]Cl", "barrier": 22.8, "reaction_energy": 11.5, "error": 0.6}, {"product": "C[C@]1(O)CC[C@](P)(Cl)O1", "barrier": 40.1, "reaction_energy": -9.7, "error": 0.6}, {"product": "CC(O)(P)CCC(=O)Cl", "barrier": 47.1, "reaction_energy": -7.0, "error": 0.6, "type": "addition"}, {"product": "CC(=O)CCC(O)(P)Cl", "barrier": 49.1, "reaction_energy": -3.1, "error": 0.6, "type": "addition"}, {"product": "CC(=O)CCC=O.PCl", "barrier": 55.9, "reaction_energy": -2.8, "error": 0.6}]}

* * *

{"reactant": "O=C(Cl)Cc1ccc(C(F)(F)F)cc1.P", "reactions_kcal_mol": [{"product": "FC(F)(F)c1ccc(/C=C(/Cl)O[PH4])cc1", "barrier": 39.1, "reaction_energy": 27.9, "error": 1.1, "type": "addition"}, {"product": "O=CCc1ccc(C(F)(F)F)cc1.PCl", "barrier": 53.2, "reaction_energy": -2.8, "error": 1.1}, {"product": "O=C(Cl)C[C@@]1(P)C=C[C@@H](C(F)(F)F)C=C1", "barrier": 54.2, "reaction_energy": 10.0, "error": 1.1, "type": "addition"}, {"product": "O=C(Cl)C[C@@H]1C=C[C@](P)(C(F)(F)F)C=C1", "barrier": 55.3, "reaction_energy": 10.0, "error": 1.1, "type": "addition"}]}

* * *

{"reactant": "CN(C)CC(=O)Cl.P", "reactions_kcal_mol": [{"product": "CN(C)CC(=O)[PH3]Cl", "barrier": 18.1, "reaction_energy": 6.3, "error": 0.6}, {"product": "CN(C)CC(O)(P)Cl", "barrier": 46.5, "reaction_energy": -3.3, "error": 0.6, "type": "addition"}, {"product": "CN(C)CC=O.PCl", "barrier": 53.1, "reaction_energy": -1.6, "error": 0.6}]}

* * *

{"reactant": "O=C(Cl)CC1CO1.P", "reactions_kcal_mol": [{"product": "O=C(CC1CO1)[PH3]Cl", "barrier": 21.7, "reaction_energy": 12.5, "error": 0.6}, {"product": "O[C@](P)(Cl)C[C@@H]1CO1", "barrier": 46.7, "reaction_energy": -5.8, "error": 0.6, "type": "addition"}, {"product": "Cl.O=C(P)CC1CO1", "barrier": 47.5, "reaction_energy": 1.4, "error": 0.6}, {"product": "O[C@](P)(Cl)C[C@H]1CO1", "barrier": 47.6, "reaction_energy": -6.1, "error": 0.6, "type": "addition"}, {"product": "O=CCC1CO1.PCl", "barrier": 52.8, "reaction_energy": -2.6, "error": 0.6}]}

* * *

{"reactant": "N#CCC(=O)Cl.P", "reactions_kcal_mol": [{"product": "N#CCC(=O)[PH3]Cl", "barrier": 21.3, "reaction_energy": 9.1, "error": 0.5}, {"product": "N#CCC(O)(P)Cl", "barrier": 48.5, "reaction_energy": -8.9, "error": 0.5, "type": "addition"}, {"product": "N=C(P)CC(=O)Cl", "barrier": 53.4, "reaction_energy": -8.9, "error": 0.5, "type": "addition"}, {"product": "N#CCC=O.PCl", "barrier": 56.0, "reaction_energy": -5.2, "error": 0.5}]}

* * *

{"reactant": "CN(C)CC(=O)Cl.O=P(O)(O)O", "reactions_kcal_mol": [{"product": "CN(C)CC(O)(Cl)OP(=O)(O)O", "barrier": 11.8, "reaction_energy": -3.9, "error": 0.8, "type": "addition"}, {"product": "CN(C)/C=C(\\O)Cl.O=P(O)(O)O", "barrier": 23.3, "reaction_energy": 16.1, "error": 0.8}, {"product": "CN(CC(=O)Cl)CP(O)(O)(O)O", "barrier": 44.1, "reaction_energy": 22.0, "error": 0.8, "type": "addition"}]}